Computed barriers and reaction energies (electronic energies, gas phase; products apart; closed-shell steps only)

reactant: CC[C@@H:1]1[C@@H](C)C[O:3][CH2:2]1
product: CC[C:1](C(C)C[OH:3])=[CH2:2]
bonds: broken C1-H4, C2-O3; formed O3-H4
barrier: 86 ± 1 kcal/mol
reaction energy: 8 ± 1 kcal/mol

reactant: CC[C@H]1C[O:1][CH2:2][C@@H:3]1C
product: CCC(C[OH:1])[C:3](C)=[CH2:2]
bonds: broken O1-C2, C3-H4; formed O1-H4
barrier: 86 ± 1 kcal/mol
reaction energy: 7 ± 1 kcal/mol


reactant: C[C@H]1CC(=[O:1])[O:2][C@@H:3]1[OH:4]
product: CC(CC([OH:1])=[O:2])[CH:3]=[O:4]
bonds: broken O2-C3, O4-H5; formed O1-H5
barrier: 51 ± 1 kcal/mol
reaction energy: 4 ± 1 kcal/mol

reactant: C[C@H]1C[C:1](=O)[O:2][C@@H:3]1O
product: CC(C[CH:1]=O)[C:3](O)=[O:2]
bonds: broken C1-O2, C3-H4; formed C1-H4
barrier: 70 ± 1 kcal/mol
reaction energy: 6 ± 1 kcal/mol

reactant: C[C@@H]1[C@@H](O)[O:3][C:2](=O)[CH2:1]1
product: CC(C(O)[OH:3])[CH:1]=[C:2]=O
bonds: broken C1-H4, C2-O3; formed O3-H4
barrier: 80 ± 1 kcal/mol
reaction energy: 30 ± 1 kcal/mol

reactant: C[C@@H]1[C@@H](O)OC(=[O:2])[CH2:1]1
product: C[C@@H]1[C@@H](O)OC([OH:2])=[CH:1]1
bonds: broken C1-H3; formed O2-H3
barrier: 81 ± 1 kcal/mol
reaction energy: 25 ± 1 kcal/mol

reactant: C[C@H:1]1CC(=O)O[C@@H:2]1[OH:3]
product: C[CH2:1]CC(=O)O[CH:2]=[O:3]
bonds: broken C1-C2, O3-H4; formed C1-H4
barrier: 91 ± 1 kcal/mol
reaction energy: 9 ± 1 kcal/mol


reactant: C/[O+]=C(/C[NH:2]C(C)=O)[O:1][C:3](C)=O
product: COC(C[NH+:2](C(C)=O)[C:3](C)=O)=[O:1]
bonds: broken O1-C3; formed N2-C3
barrier: 5 ± 1 kcal/mol
reaction energy: -2 ± 1 kcal/mol


reactant: C[B:1]1C(C#N)=C(F)[CH2:3][CH2:2]1
product: C[BH:1]/C(C#N)=C(/F)[CH:3]=[CH2:2]
bonds: broken B1-C2, C3-H4; formed B1-H4
barrier: 70 ± 1 kcal/mol
reaction energy: 28 ± 1 kcal/mol


reactant: C/N=C/[C:1]1=C[Si:2]1(C)[OH:3]
product: C/N=C/[CH:1]=C/[Si:2](C)=[O:3]
bonds: broken C1-Si2, O3-H4; formed C1-H4
barrier: 46 ± 1 kcal/mol
reaction energy: -5 ± 1 kcal/mol

reactant: C/N=C/C1=[CH:1][Si:2]1(O)[CH3:3]
product: C/N=C/C(=[CH2:1])[Si:2](O)=[CH2:3]
bonds: broken C1-Si2, C3-H4; formed C1-H4
barrier: 62 ± 1 kcal/mol
reaction energy: 7 ± 1 kcal/mol


reactant: C[C@@H](ON)[C@H](F)[O:1][CH2:2][OH:3]
product: C[C@@H](ON)[C@H](F)[OH:1].[CH2:2]=[O:3]
bonds: broken O1-C2, O3-H4; formed O1-H4
barrier: 51 ± 1 kcal/mol
reaction energy: 14 ± 1 kcal/mol

reactant: N[O:3][C@@H:2]([C@H](F)OCO)[CH3:1]
product: N[OH:3].OCOC(F)[CH:2]=[CH2:1]
bonds: broken C1-H4, C2-O3; formed O3-H4
barrier: 76 ± 1 kcal/mol
reaction energy: 21 ± 1 kcal/mol


reactant: CCCS[CH:3]([O:2]C(O)=[CH2:1])[NH:4]C
product: CCCS/[CH:3]=[N:4]\C.OC([CH3:1])=[O:2]
bonds: broken O2-C3, N4-H5; formed C1-H5
barrier: 18 ± 1 kcal/mol
reaction energy: -17 ± 1 kcal/mol

reactant: CCCS[CH:3](N[CH3:4])[O:2]C(O)=[CH2:1]
product: CCCS/[CH:3]=[NH+]\[CH2-:4].OC([CH3:1])=[O:2]
bonds: broken O2-C3, C4-H5; formed C1-H5
barrier: 43 ± 1 kcal/mol
reaction energy: 15 ± 1 kcal/mol

reactant: C=[C:1]([OH:2])[O:3]C(NC)SCCC
product: C=[C:1]=[O:2].CCCSC(NC)[OH:3]
bonds: broken C1-O3, O2-H4; formed O3-H4
barrier: 48 ± 1 kcal/mol
reaction energy: 13 ± 1 kcal/mol

reactant: CCCSC(NC)OC(=[CH2:1])[OH:2]
product: CCCSC(NC)OC([CH3:1])=[O:2]
bonds: broken O2-H3; formed C1-H3
barrier: 51 ± 1 kcal/mol
reaction energy: -26 ± 1 kcal/mol


reactant: COCc1[nH]n(C)[o:1][nH:2]c1C
product: COC/C(=[NH+]/N(C)[O-:1])C(C)=[NH:2]
bonds: broken O1-N2
barrier: 12 ± 1 kcal/mol
reaction energy: -3 ± 1 kcal/mol

reactant: COCc1c(C)[nH]o[n:2](C)[nH:1]1
product: COCC(/C(C)=[NH+]\O[N-:2]C)=[NH:1]
bonds: broken N1-N2
barrier: 46 ± 2 kcal/mol
reaction energy: 35 ± 2 kcal/mol